Loss of water, calculated reaction energy (gas phase, electronic energies; products apart; closed-shell steps only; machine-learned potential)

reaction energy in kcal/mol
C[C@H](C[C@@H](C)Cl)[C@@H](C)O → C=C[C@H](C)C[C@@H](C)Cl.O: +15.6 ± 0.6
CCNC(C)(C)O → C=C(C)NCC.O: +13.3 ± 0.5
C=C1CC/C(=N\C(O)CC)O1 → C=C1CC/C(=N\C=C\C)O1.O: +13.6 ± 0.8
CC[C@@H](N[SiH3])[C@H](O)[C@](C)(O)Cl → C=C(Cl)[C@@H](O)[C@@H](CC)N[SiH3].O: +19.5 ± 0.8
C=C(/C=C/C)C(C)O → C=CC(=C)/C=C/C.O: +14.3 ± 0.3
CSC(O)(S)C1=CN1 → CSC(=S)C1=CN1.O: -1.3 ± 0.6